Computed reactant, transition state and product (electronic energies, gas phase; machine-learned potential, ±0.6 kcal/mol)

N#CCC(N)C(F)(F)F → C=C=N.N=CC(F)(F)F

Start (Å)
C 0.36 -0.54 -0.02
C 0.55 0.75 0.79
N 0.47 -0.41 -1.45
C -0.98 -1.19 0.29
F -1.17 -1.29 1.62
F -1.05 -2.42 -0.20
F -2.00 -0.49 -0.21
C -0.26 1.86 0.29
N -0.89 2.72 -0.15
H 1.11 -1.26 0.32
H 0.34 0.59 1.85
H 1.60 1.05 0.71
H -0.13 0.33 -1.80
H 1.42 -0.20 -1.72

Saddle point (Å), 58.6 kcal/mol above the start
C 0.42 -0.71 -0.38
C 0.31 1.00 1.32
N 0.31 -0.14 -1.55
C -0.80 -1.42 0.15
F -0.64 -1.79 1.42
F -1.03 -2.54 -0.56
F -1.90 -0.67 0.07
C -0.12 1.76 0.29
N -0.42 2.12 -0.81
H 1.36 -1.05 0.03
H -0.41 0.63 2.03
H 1.33 1.14 1.66
H -0.28 1.09 -1.42
H 1.23 0.09 -1.93

Product (Å), +45.0 kcal/mol from the start
C 0.61 -1.27 -0.91
C 0.11 1.65 1.93
N 0.63 -0.24 -1.64
C -0.68 -1.73 -0.28
F -0.54 -1.81 1.05
F -0.99 -2.95 -0.72
F -1.70 -0.92 -0.54
C -0.32 1.91 0.72
N -0.77 2.23 -0.37
H 1.47 -1.91 -0.67
H -0.52 1.13 2.63
H 1.11 1.95 2.22
H -0.61 1.54 -1.10
H 1.57 -0.07 -1.99

Bond lengths, start to saddle to product (Å; atoms in order): C1-C2 1.54, 2.42, 4.10; N3-H13 1.01, 1.37, 2.24; N9-H13 3.00, 1.21, 1.02


COCCC(N)CC(=O)O → COCCC1CC(O)(O)N1

Start (Å)
C -0.14 1.03 -0.52
C 0.05 -0.21 0.36
N -1.50 1.54 -0.61
C 0.39 0.79 -1.93
C -0.38 -0.23 -2.72
O -1.41 -0.77 -2.40
O 0.23 -0.50 -3.89
C -0.32 0.06 1.81
O -0.18 -1.07 2.65
C 1.16 -1.39 2.93
H 0.47 1.83 -0.10
H 1.10 -0.52 0.30
H -0.56 -1.03 -0.01
H -1.83 1.85 0.29
H -2.12 0.80 -0.93
H 1.43 0.48 -1.91
H 0.34 1.72 -2.50
H -0.33 -1.14 -4.35
H -1.37 0.34 1.89
H 0.29 0.88 2.21
H 1.15 -2.18 3.68
H 1.70 -0.53 3.33
H 1.69 -1.76 2.05

Saddle point (Å), 58.8 kcal/mol above the start
C 0.23 0.66 -0.65
C 0.40 -0.30 0.50
N -1.18 0.72 -1.16
C 0.76 0.20 -2.02
C -0.68 0.11 -2.56
O -1.34 -1.04 -2.44
O -0.92 0.83 -3.69
C -0.29 0.21 1.76
O -0.33 -0.73 2.81
C 0.94 -0.96 3.38
H 0.58 1.66 -0.39
H 1.47 -0.43 0.68
H -0.00 -1.27 0.23
H -1.66 1.61 -1.10
H -1.69 -0.40 -1.34
H 1.27 -0.76 -2.04
H 1.35 0.96 -2.53
H -1.70 0.43 -4.08
H -1.34 0.43 1.53
H 0.18 1.14 2.10
H 0.78 -1.57 4.27
H 1.41 -0.02 3.68
H 1.61 -1.49 2.70

Product (Å), +24.4 kcal/mol from the start
C 0.16 0.37 -0.69
C 0.48 -0.31 0.62
N -1.26 0.23 -1.13
C 0.59 -0.32 -2.00
C -0.84 -0.04 -2.50
O -1.59 -1.05 -3.11
O -0.85 1.05 -3.37
C -0.21 0.40 1.77
O -0.11 -0.28 3.01
C 1.19 -0.24 3.55
H 0.48 1.41 -0.68
H 1.56 -0.32 0.76
H 0.13 -1.34 0.58
H -1.84 1.05 -1.03
H -1.95 -1.58 -2.39
H 0.78 -1.38 -1.88
H 1.37 0.15 -2.58
H -1.69 1.01 -3.84
H -1.28 0.47 1.56
H 0.18 1.42 1.88
H 1.13 -0.66 4.55
H 1.55 0.78 3.61
H 1.89 -0.83 2.96

Bond lengths, start to saddle to product (Å; atoms in order): N3-H15 1.01, 1.24, 2.31; N3-C5 2.98, 1.61, 1.46; O6-H15 2.27, 1.32, 0.96


Cl[C@@H]1N[C@@H]2CCC[C@H]1C2 → C1=N[C@@H]2CCC[C@H]1C2.Cl (loss of hydrogen chloride)

Start (Å)
Cl -2.67 -0.79 -0.65
C -1.17 0.03 -1.25
N -0.07 -0.90 -1.45
C 1.11 -0.39 -0.74
C 1.22 -0.88 0.71
C -0.08 -0.63 1.47
C -0.70 0.74 1.17
C -0.63 1.11 -0.31
C 0.83 1.11 -0.75
H -1.50 0.45 -2.19
H -0.32 -1.85 -1.23
H 2.01 -0.65 -1.30
H 1.47 -1.94 0.73
H 2.06 -0.35 1.18
H 0.08 -0.74 2.54
H -0.80 -1.40 1.19
H -1.73 0.75 1.53
H -0.16 1.51 1.72
H -1.14 2.06 -0.48
H 1.47 1.67 -0.07
H 0.95 1.51 -1.76

Saddle point (Å), 15.3 kcal/mol above the start
Cl -2.80 -1.76 -0.32
C -1.02 0.11 -1.23
N -0.06 -0.75 -1.41
C 1.18 -0.35 -0.72
C 1.18 -0.87 0.72
C -0.13 -0.52 1.43
C -0.70 0.87 1.10
C -0.51 1.24 -0.39
C 0.99 1.17 -0.72
H -2.00 -0.05 -1.65
H -0.28 -1.68 -1.75
H 2.04 -0.69 -1.29
H 1.33 -1.95 0.73
H 2.05 -0.42 1.21
H 0.00 -0.61 2.51
H -0.89 -1.26 1.14
H -1.75 0.88 1.35
H -0.20 1.65 1.67
H -0.99 2.18 -0.63
H 1.60 1.66 0.03
H 1.20 1.59 -1.70

Product (Å), +3.0 kcal/mol from the start
Cl -1.13 -3.56 -1.87
C -1.09 0.24 -1.09
N -0.25 -0.71 -1.29
C 1.03 -0.30 -0.68
C 1.04 -0.78 0.78
C -0.23 -0.33 1.51
C -0.65 1.11 1.19
C -0.51 1.40 -0.32
C 0.96 1.22 -0.71
H -2.13 0.13 -1.38
H -0.72 -2.31 -1.69
H 1.86 -0.73 -1.24
H 1.12 -1.87 0.82
H 1.92 -0.37 1.26
H -0.10 -0.45 2.59
H -1.05 -1.01 1.23
H -1.68 1.27 1.51
H -0.02 1.82 1.73
H -0.93 2.37 -0.58
H 1.65 1.70 -0.01
H 1.15 1.60 -1.71

Changing bonds at start, saddle and product (Å; atoms numbered as listed): Cl1-C2 1.80, 2.74, 3.88; N3-H11 1.01, 1.01, 1.71; Cl1-H11 2.64, 2.90, 1.33